Lowest calculated barriers found (electronic energies, gas phase; reactants and products apart; closed-shell steps only; from a machine-learned potential)

**OC1=N[C]CC1**
  OC1=NC=CC1   energy change -56.9 ± 0.4 kcal/mol, activation energy 18.4 ± 0.5 kcal/mol
  C=C=NC(=C)O   energy change -22.7 ± 0.4 kcal/mol, activation energy 26.4 ± 0.4 kcal/mol
  O=C1CC[C]N1   energy change -32.9 ± 0.4 kcal/mol, activation energy 27.3 ± 0.4 kcal/mol

* * *

**C[C@H]1C(=S)N(C)[C@H](C)[C@@H]1N**
  CC1=CC(C)N(C)C1=S.N   energy change +9.3 ± 0.7 kcal/mol, activation energy 62.2 ± 0.7 kcal/mol
  CC1=C(S)N(C)[C@H](C)[C@@H]1N   energy change +21.5 ± 0.7 kcal/mol, activation energy 67.5 ± 0.7 kcal/mol
  CC1=C([S-])[NH+](C)C(C)C1N   energy change +28.8 ± 0.7 kcal/mol, activation energy 80.4 ± 0.7 kcal/mol
  C=C[C@H](N)[C@@H](C)C(=S)NC   energy change +18.1 ± 0.7 kcal/mol, activation energy 87.8 ± 0.7 kcal/mol
  CCN(C)C(=S)C(C)C=N   energy change +20.6 ± 0.7 kcal/mol, activation energy 102.0 ± 0.7 kcal/mol

* * *

**C/C(=N\[SiH]1CC1)SS**
  CC(=S)N(S)[SiH]1CC1   energy change +5.1 ± 0.6 kcal/mol, activation energy 42.8 ± 0.6 kcal/mol
  CC1=N[SiH]([SH]=S)CC1   energy change -24.3 ± 0.6 kcal/mol, activation energy 46.0 ± 0.6 kcal/mol
  C=C1[N-][SiH](CC)[SH+]S1   energy change -0.1 ± 0.6 kcal/mol, activation energy 50.7 ± 0.6 kcal/mol

* * *

**C=C1CC1(Cl)Cl.C=NC(=S)Cl**
  ClC1=NCC2(CS1)CC2(Cl)Cl   energy change -57.0 ± 0.8 kcal/mol, activation energy 10.8 ± 0.8 kcal/mol
  S/C(Cl)=N\C/C=C1\CC1(Cl)Cl   energy change -24.5 ± 0.8 kcal/mol, activation energy 21.3 ± 0.8 kcal/mol
  S/C(Cl)=N\C/C=C1/CC1(Cl)Cl   energy change -23.9 ± 0.8 kcal/mol, activation energy 22.7 ± 0.8 kcal/mol
  C/N=C(/Cl)S/C=C1\CC1(Cl)Cl   energy change -20.9 ± 0.8 kcal/mol, activation energy 33.5 ± 2.2 kcal/mol
  C=NC(S)(Cl)CC1=CC1(Cl)Cl   energy change -15.4 ± 0.8 kcal/mol, activation energy 34.2 ± 0.8 kcal/mol